Computed reactions, easiest found (gas phase, no zero-point energy; relative to separate molecules; products apart, ions in contact; closed-shell steps only)

Start: CSN1CN2CCC21F
1. C=NCC/C(F)=N/SC; energy change -98 ± 3 kJ/mol; activation energy 127 ± 3 kJ/mol
2. C=S.FC12CCN1CN2; energy change +90 ± 3 kJ/mol; activation energy 251 ± 3 kJ/mol

* * *

Start: CONC(C)N=C=S
1. CC(=N)N=C=S.CO; energy change -103 ± 2 kJ/mol; activation energy 255 ± 2 kJ/mol  (loss of methanol)

* * *

Start: C/C=C(\C)CCSSC
1. C/C=C(\C)CC=S.CS; energy change +117 ± 3 kJ/mol; activation energy 299 ± 3 kJ/mol  (loss of methanethiol)
2. C/C=C(\C)CCS.C=S; energy change +139 ± 3 kJ/mol; activation energy 304 ± 3 kJ/mol
3. C[C@H]1CCSSC[C@@H]1C; energy change -62 ± 3 kJ/mol; activation energy 376 ± 3 kJ/mol

* * *

Start: CN(S)CN1OC1O
1. C=NOC=O.CNS; energy change -15 ± 2 kJ/mol; activation energy 120 ± 2 kJ/mol
2. CN(S)C/[N+]([O-])=C/O; energy change -39 ± 2 kJ/mol; activation energy 177 ± 2 kJ/mol  (ring opening)
3. CN(S)/C=N/C(O)O; energy change -224 ± 2 kJ/mol; activation energy 197 ± 9 kJ/mol
4. CN(S)CN(O)C=O; energy change -83 ± 2 kJ/mol; activation energy 220 ± 9 kJ/mol
5. CN(S)/C=N\C(O)O; energy change -192 ± 2 kJ/mol; activation energy 230 ± 2 kJ/mol

* * *

Start: CC#CSC1(OC)CCN1C
1. CC(C)=C=S.CN1CCC1=O; energy change -118 ± 3 kJ/mol; activation energy 250 ± 9 kJ/mol
2. C=NCCC(OC)SC#CC; energy change -22 ± 3 kJ/mol; activation energy 253 ± 9 kJ/mol
3. CC#CSC1=CCN1C.CO; energy change +119 ± 3 kJ/mol; activation energy 262 ± 3 kJ/mol  (loss of methanol)
4. C=C.CC#CS/C(=N\C)OC; energy change +42 ± 3 kJ/mol; activation energy 292 ± 9 kJ/mol  (retro-[2+2] cycloaddition)
5. CC#CS.COC1=CCN1C; energy change +121 ± 3 kJ/mol; activation energy 354 ± 3 kJ/mol

* * *

Start: C=N/C(N)=C/N.NC(=O)C1NO1
1. C=NC(=N)[C@H](N)[C@](N)(O)[C@@H]1NO1; energy change -15 ± 4 kJ/mol; activation energy 153 ± 4 kJ/mol  (addition)
2. C/N=C(/N)[C@H](N)[C@@]1(C(N)=O)NO1; energy change -137 ± 4 kJ/mol; activation energy 184 ± 4 kJ/mol  (addition)

* * *

Start: CSC(C)(O)N1CCC1=O
1. CC(=O)N1CCC1=O.CS; energy change +4 ± 3 kJ/mol; activation energy 158 ± 3 kJ/mol  (loss of methanethiol)
2. C=C(O)N1CCC1=O.CS; energy change +82 ± 3 kJ/mol; activation energy 199 ± 3 kJ/mol  (loss of methanethiol)
3. C=C.CSC(C)(O)N=C=O; energy change +74 ± 3 kJ/mol; activation energy 237 ± 3 kJ/mol  (retro-[2+2] cycloaddition)

* * *

Start: C=C(CC)CC=C(C)C
1. CC[C@H]1C[C@H]1C=C(C)C; energy change +27 ± 2 kJ/mol; activation energy 294 ± 2 kJ/mol
2. CC/C(C)=C\C=C(C)C; energy change -22 ± 2 kJ/mol; activation energy 325 ± 2 kJ/mol  ([1,3] hydrogen shift)

* * *

Start: COC([O-])(CC=O)CCCl
1. C=C[O-].COC(=O)CCCl; energy change +25 ± 3 kJ/mol; activation energy 62 ± 3 kJ/mol  (dissociation)
2. C=C.COC(=O)CC=O.[Cl-]; energy change -78 ± 3 kJ/mol; activation energy 94 ± 3 kJ/mol
3. COC(O)(C[C-]=O)CCCl; energy change +127 ± 3 kJ/mol; activation energy 130 ± 3 kJ/mol  ([1,4] hydrogen shift)
4. COC(O)(/C=C/[O-])CCCl; energy change +21 ± 3 kJ/mol; activation energy 150 ± 3 kJ/mol  ([1,3] hydrogen shift)
5. C=CC(O)(CC=O)OC.[Cl-]; energy change -75 ± 3 kJ/mol; activation energy 212 ± 3 kJ/mol  (loss of chloride)

* * *

Start: CC(=S)/N=C(/C)SS
1. CC(=[SH+])/N=C(/C)S[S-]; energy change +17 ± 2 kJ/mol; activation energy 38 ± 2 kJ/mol  ([1,6] hydrogen shift)
2. CC#N.CC(=S)SS; energy change +22 ± 2 kJ/mol; activation energy 214 ± 2 kJ/mol

* * *

Start: CNC(C)(F)F.NSC=C=S
1. C/[NH+]=C(/C)F.NS/C=C(\F)[S-]; energy change +59 ± 3 kJ/mol; activation energy 131 ± 3 kJ/mol  (halogen transfer)
2. C[NH+](C([C-]=S)SN)C(C)(F)F; energy change +200 ± 3 kJ/mol; activation energy 233 ± 9 kJ/mol  (addition)

* * *

Start: CN1C(=C=S)C1[SiH3]
1. CN([SiH3])C=C=C=S; energy change -169 ± 2 kJ/mol; activation energy 129 ± 9 kJ/mol
2. C/N=C1\C(=S)C1[SiH3]; energy change -31 ± 2 kJ/mol; activation energy 130 ± 9 kJ/mol  ([1,3] shift of a group)
3. C=NC([SiH3])C#CS; energy change -53 ± 2 kJ/mol; activation energy 161 ± 2 kJ/mol